Calculated reaction energies (gas phase, electronic energies; relative to separate molecules; products apart, ions in contact)

CCC(=C=O)C[N+](=O)[O-]
- C=C(CC)C(=O)ON=O: reaction energy -15.3 ± 0.6 kcal/mol  ([2,3] sigmatropic shift)
- CCC(=C=O)CON=O: reaction energy 1.6 ± 0.6 kcal/mol  ([1,2] shift of a group)
- CC1ON(O)CC1=C=O: reaction energy 7.3 ± 0.6 kcal/mol
CSC(=O)C(=O)CC(C)=O
- CSC1(O)OC(C)=CC1=O: reaction energy 5.7 ± 0.7 kcal/mol
- C=C1CC(=O)C(O)(SC)O1: reaction energy 17.3 ± 0.7 kcal/mol
- CSC(=O)C(=O)/C=C(\C)O: reaction energy 3.7 ± 0.7 kcal/mol  ([1,3] hydrogen shift)
- C=C(O)C(=O)SC.C=C=O: reaction energy 31.9 ± 0.7 kcal/mol  (loss of ketene)
- C=C1CC(O)(C(=O)SC)O1: reaction energy 23.4 ± 0.7 kcal/mol
- CSC(=O)/C(O)=C\C(C)=O: reaction energy 9.6 ± 0.7 kcal/mol  ([1,3] hydrogen shift)
- C=C(O)CC(=O)C(=O)SC: reaction energy 11.3 ± 0.7 kcal/mol  ([1,3] hydrogen shift)
CCNC(C)C#CCCO
- C=C=CC(C)NCC.C=O: reaction energy 21.4 ± 0.7 kcal/mol  (loss of formaldehyde)
- C=CC#CCCO.CCN: reaction energy 17.6 ± 0.7 kcal/mol
- C.C=NC(C)C#CCCO: reaction energy 16.8 ± 0.7 kcal/mol  (loss of methane)
BC.O=C=CCc1cccs1
- CBO/C=C/Cc1cccs1: reaction energy -58.8 ± 0.8 kcal/mol  (addition)
- C[BH2-]O/C=C/C=C1\C=CC=[S+]1: reaction energy -23.0 ± 0.8 kcal/mol  (addition)
- C[BH2-][OH+][C]/C=C\c1cccs1: reaction energy 45.9 ± 0.8 kcal/mol  (addition)
CCC(=C=O)CC(=O)O
- CCC1CC(=O)OC1=O: reaction energy -25.6 ± 0.4 kcal/mol
- CCC1C=C(O)OC1=O: reaction energy -3.7 ± 0.4 kcal/mol
- C=C(C=O)CC.O=C=O: reaction energy -9.8 ± 0.4 kcal/mol  (loss of carbon dioxide)
- CCC1=C(O)C1.O=C=O: reaction energy 33.6 ± 0.4 kcal/mol  (loss of carbon dioxide)
- C/C=C1\CC(O)OC1=O: reaction energy -8.5 ± 0.4 kcal/mol
CC/C(C)=N/C(N)Cl
- CC/C(C)=N/C=[NH2+].[Cl-]: reaction energy 2.7 ± 0.6 kcal/mol  (dissociation)
- C=C(CC)/N=C/N.Cl: reaction energy 12.3 ± 0.6 kcal/mol  (loss of hydrogen chloride)
- C=C(CC)/N=C\N.Cl: reaction energy 13.7 ± 0.6 kcal/mol  (loss of hydrogen chloride)
- C=C(CC)/N=C/Cl.N: reaction energy 21.7 ± 0.6 kcal/mol  (loss of ammonia)
- C/C=C(\C)NC(N)Cl: reaction energy 4.2 ± 0.6 kcal/mol  ([1,3] hydrogen shift)
- C/C=C(/C)NC(N)Cl: reaction energy 3.0 ± 0.6 kcal/mol  ([1,3] hydrogen shift)